[1,4] shift of a group, calculated (electronic energies, gas phase; closed-shell steps only; machine-learned potential)

barrier, reaction energy in kcal/mol
CCNC(S)=C=O → C=[NH+]/C(S)=C(\C)[O-]: 89 ± 2, 4 ± 1
[N-]=[N+]=NCC(=O)Cc1ccccc1 → C=N/N=N\C(=O)Cc1ccccc1: 66 ± 1, 16 ± 1
[N-]=[N+]=NCC(=O)CF → C=N/N=N\C(=O)CF: 65 ± 1, 16 ± 1
CCC(=O)CC=[N+]=[N-] → C=C/N=N\C(=O)CC: 55 ± 2, 10 ± 1
[N-]=[N+]=NCC(=O)CC1CC1 → C=N/N=N\C(=O)CC1CC1: 64 ± 1, 15 ± 1
[N-]=[N+]=NCC(=O)CC=O → C=N/N=N\C(=O)CC=O: 61 ± 1, 15 ± 1